Computed activation energies (gas phase, no zero-point energy)

Reactions of C=C(CC)ON[SiH2]C
→ CCC(C)=O.C[SiH]=N: barrier 149 ± 9 kJ/mol
→ C=C(CC)O[SiH2]NC: barrier 218 ± 2 kJ/mol